Easiest reactions found, calculated (gas phase, no zero-point energy; reactants and products apart; closed-shell steps only)

Start: C=NOC(C)CCC
- C=CCCC.CN=O: energy change 33.2 ± 0.6 kcal/mol, activation energy 61.6 ± 0.6 kcal/mol
- C=CCCC.C=NO: energy change 20.4 ± 0.6 kcal/mol, activation energy 67.9 ± 0.6 kcal/mol

---

Start: CN=C=CN=O.O[C@]1(Cl)C[C@H]1F
- C/N=C(/C=N\O)[C@H]1[C@@H](F)[C@@]1(O)Cl: energy change -42.7 ± 0.8 kcal/mol, activation energy 33.6 ± 0.9 kcal/mol
- CN/C(=C\N=O)O[C@]1(Cl)C[C@H]1F: energy change -30.2 ± 0.9 kcal/mol, activation energy 36.5 ± 0.9 kcal/mol

---

Start: O=C=C[SiH3].S=CC12C=C1O2
- O=C=C[SiH2]C1C=C(C=S)O1: energy change -86.5 ± 0.7 kcal/mol, activation energy -1.2 ± 0.7 kcal/mol
- O=C1O[C@]23C=[S+][C-]2[C@@H]3[C@H]1[SiH3]: energy change -59.2 ± 0.7 kcal/mol, activation energy 15.9 ± 0.8 kcal/mol
- [SiH3]C#COC1=[O+]/C(=C/[S-])C1: energy change -9.9 ± 2.1 kcal/mol, activation energy 33.3 ± 0.7 kcal/mol

---

Start: CCC1=C(F)[Si@H](C)[C@H]1C
- C/C=C(CC)/C(F)=[SiH]/C: energy change 28.4 ± 0.6 kcal/mol, activation energy 39.8 ± 0.6 kcal/mol
- CCC1=C([Si@@H](C)F)[C@H]1C: energy change -24.0 ± 0.6 kcal/mol, activation energy 75.3 ± 0.6 kcal/mol
- C=[SiH]C(C)/C(=C/F)CC: energy change 31.9 ± 0.6 kcal/mol, activation energy 82.2 ± 0.6 kcal/mol
- CC[C@H]1[C@]2(F)[Si@H](C)[C@]12C: energy change 35.4 ± 0.6 kcal/mol, activation energy 83.6 ± 2.1 kcal/mol
- C/C=C(CC)\C(F)=[SiH]\C: energy change 30.7 ± 0.6 kcal/mol, activation energy 104.1 ± 0.6 kcal/mol

---

Start: CC/C(CCO)=N/C
- C=C(CC)NC.C=O: energy change 19.9 ± 0.6 kcal/mol, activation energy 42.4 ± 0.6 kcal/mol
- C/C=C(\CCO)NC: energy change 2.1 ± 0.6 kcal/mol, activation energy 64.2 ± 0.6 kcal/mol
- C=C/C(CC)=N\C.O: energy change 9.6 ± 0.6 kcal/mol, activation energy 64.8 ± 0.6 kcal/mol
- C=NC(=C)CC.CO: energy change 25.1 ± 0.6 kcal/mol, activation energy 78.7 ± 2.1 kcal/mol
- C=O.CC/C(C)=N/C: energy change 16.7 ± 0.6 kcal/mol, activation energy 91.8 ± 0.6 kcal/mol

---

Start: BC(C)(C)C1=C(N)C1F
- BC(C)(C)C1=CC1=N.F: energy change 16.0 ± 0.7 kcal/mol, activation energy 31.0 ± 0.6 kcal/mol
- BC(C)(C)[C@H]1C(=N)[C@@H]1F: energy change 3.3 ± 0.7 kcal/mol, activation energy 79.1 ± 0.6 kcal/mol